Partners for COCSC: lowest calculated barriers found (gas phase, no zero-point energy; reactants and products apart; closed-shell steps only; machine-learned potential)

| partner | products | barrier (kcal/mol) | reaction energy (kcal/mol) |
|---|---|---|---|
| hydroxyborane | COBO.CSC | 37.2 ± 0.5 | -47.6 ± 0.5 |
| hydrazoic acid | CO/C=N/N=N.CS | 63.5 ± 2.1 | 4.8 ± 0.6 |
| boron trifluoride | CSCOCB(F)F.F | 69.3 ± 0.6 | 32.8 ± 0.6 |
| acetic acid | COCSCC(C)(O)O | 80.9 ± 0.6 | -0.6 ± 0.6 |
| trimethylphosphine | COCCP(C)C.CS | 88.8 ± 0.6 | 1.5 ± 0.6 |
| methanethiol | CCS.CSCO | 97.0 ± 2.1 | -10.8 ± 0.5 |